Calculated reaction path (gas phase, no zero-point energy; ±0.4 kcal/mol)

C=C1OCCOC1(C)OC → C=O.CC1=C(C)OCCO1 (loss of formaldehyde)

Start (Å)
C -0.875 1.773 0.933
C -0.124 0.711 0.651
O 1.131 0.610 1.197
C 1.388 -0.680 1.758
C 1.109 -1.761 0.747
O -0.232 -1.647 0.285
C -0.489 -0.401 -0.316
C -1.946 -0.424 -0.712
O 0.345 -0.358 -1.465
C 0.522 0.912 -2.061
H -0.518 2.513 1.633
H -1.835 1.916 0.466
H 2.434 -0.676 2.057
H 0.757 -0.814 2.640
H 1.799 -1.689 -0.094
H 1.190 -2.743 1.204
H -2.098 -1.293 -1.346
H -2.215 0.471 -1.270
H -2.580 -0.500 0.168
H 1.078 1.588 -1.410
H -0.431 1.377 -2.325
H 1.091 0.738 -2.970

Saddle point (Å), 45.1 kcal/mol above the start
C -0.365 1.899 0.221
C -0.075 0.623 0.697
O 1.153 0.496 1.306
C 1.399 -0.809 1.806
C 1.098 -1.828 0.739
O -0.284 -1.743 0.390
C -0.699 -0.490 0.117
C -2.112 -0.493 -0.357
O 0.208 -0.273 -1.651
C 0.373 0.931 -2.110
H 0.231 2.716 0.609
H -1.384 2.144 -0.033
H 2.448 -0.836 2.092
H 0.777 -0.992 2.687
H 1.693 -1.637 -0.153
H 1.257 -2.841 1.097
H -2.201 -1.241 -1.140
H -2.405 0.470 -0.761
H -2.779 -0.754 0.465
H 0.119 1.739 -1.104
H -0.357 1.296 -2.842
H 1.404 1.246 -2.309

Product (Å), 5.3 kcal/mol from the start
C -0.378 2.150 0.139
C -0.048 0.740 0.486
O 1.226 0.657 1.013
C 1.479 -0.582 1.655
C 1.011 -1.714 0.777
O -0.392 -1.617 0.584
C -0.823 -0.342 0.303
C -2.216 -0.368 -0.218
O 0.672 -1.179 -2.671
C 0.623 -0.007 -2.386
H -0.364 2.775 1.032
H -1.350 2.237 -0.337
H 2.551 -0.630 1.831
H 0.949 -0.610 2.611
H 1.515 -1.677 -0.191
H 1.194 -2.680 1.243
H -2.245 -0.882 -1.181
H -2.632 0.627 -0.333
H -2.849 -0.929 0.469
H 0.378 2.545 -0.543
H -0.236 0.620 -2.672
H 1.436 0.494 -1.839

Bond lengths, start to saddle to product (Å; atoms in order): C7-O9 1.42, 2.00, 3.43; C10-H20 1.09, 1.32, 3.16; C1-H20 3.06, 1.42, 1.09


NC/C(O)=C\S → C=C(O)C=S.N (loss of ammonia)

Start (Å)
N -0.791 -1.275 -0.717
C -1.023 -0.061 0.077
C 0.262 0.433 0.664
O 0.340 0.188 2.011
C 1.245 1.003 -0.040
S 1.185 1.234 -1.784
H -0.429 -2.010 -0.122
H -1.667 -1.610 -1.097
H -1.734 -0.196 0.894
H -1.409 0.703 -0.598
H 1.185 0.507 2.339
H 2.158 1.330 0.441
H 0.573 0.068 -2.047

Saddle point (Å), 29.2 kcal/mol above the start
N -0.677 -1.327 -0.897
C -1.018 0.229 0.204
C 0.208 0.623 0.745
O 0.429 0.277 2.073
C 1.182 1.207 -0.048
S 1.133 1.318 -1.725
H -0.220 -2.040 -0.346
H -1.437 -1.720 -1.435
H -1.764 -0.174 0.875
H -1.367 0.802 -0.642
H 1.360 0.404 2.266
H 2.073 1.571 0.465
H -0.005 -0.857 -1.512

Product (Å), 10.8 kcal/mol from the start
N -1.270 -1.484 -2.044
C -0.883 0.295 0.882
C 0.352 0.679 1.237
O 0.700 0.669 2.562
C 1.373 1.138 0.301
S 1.296 1.184 -1.318
H -0.817 -2.092 -1.374
H -1.391 -2.024 -2.890
H -1.587 -0.023 1.634
H -1.176 0.302 -0.154
H 1.617 0.931 2.658
H 2.290 1.489 0.779
H -0.606 -0.748 -2.252

Changing bonds at start, saddle and product (Å; atoms numbered as listed): N1-C2 1.47, 1.94, 3.45; S6-H13 1.34, 2.46, 2.87; N1-H13 2.33, 1.03, 1.01